Calculated relative energies of isomers, kJ/mol (electronic energies, gas phase; best shapes found; from a machine-learned potential)

| isomer | energy |
|---|---|
| O=C(F)/N=C\C=C\Br | 0 |
| FC1N=C/C(=C\Br)O1 | 28 ± 2 |
| O=C(F)NC=C=CBr | 34 ± 2 |
| O=C/N=C\C(F)=C\Br | 77 ± 2 |
| O=C/N=C\C(F)=C/Br | 84 ± 2 |
| OC(F)N=C=C=CBr | 170 ± 2 |
| OC(F)/N=C/C#CBr | 171 ± 2 |
| FC1ON1C=C=CBr | 354 ± 2 |

| isomer | energy |
|---|---|
| CC(C)/C=N/OC=O | 0 |
| CC(C)C1=NOCO1 | 12 ± 2 |
| CC(C)C1(N=O)CO1 | 175 ± 2 |

| isomer | energy |
|---|---|
| C[C@H]1[C@@H]([C@@H](C)O)NC[C@@H]1C | 0 |
| CCC/N=C(/CC)C(C)O | 51 ± 3 |
| C/C=C(\NCCC)C(C)O | 54 ± 3 |

| isomer | energy |
|---|---|
| C/C=C1/C=CC(O)=C1 | 0 |
| C=CC(=C=C=O)CC | 124 ± 8 |
| CCC1=C=C(O)C=C1 | 292 ± 8 |

| isomer | energy |
|---|---|
| O=C1CC(S)=NO1 | 0 |
| O=C1CC(=S)NO1 | 9 ± 2 |
| O=c1cc(S)[nH]o1 | 22 ± 2 |
| Oc1cc(=S)[nH]o1 | 50 ± 2 |
| O=C1C=C([S-])[NH2+]O1 | 83 ± 2 |

| isomer | energy |
|---|---|
| CCC1=COC(C)N1C | 0 |
| C=CN(C)C(C=O)CC | 20 ± 3 |
| C=CO/C=C(/CC)NC | 66 ± 3 |
| C/C=[N+](C)\C(=C/[O-])CC | 72 ± 3 |
| CCC1=[N+](C)[CH-]OC1C | 143 ± 3 |
| CCC1=[N+](C)[C-](C)OC1 | 144 ± 3 |
| C/C=[O+]\[CH-]/C(CC)=N/C | 209 ± 3 |